Retro-[4+2] cycloaddition, calculated reaction energy (gas phase, electronic energies; products apart; closed-shell steps only; ±0.7 kcal/mol)

(reaction energy; kcal/mol)
CC1(N)N=CN(O)N2SN21 | C/C(N)=N\C=N\O.N1=NS1 | -23.5
CC1(F)OCC=C=C1Br | C#C/C(Br)=C(\C)F.C=O | 11.6
C=C1N=C(F)CC(C)N1 | C=C=NC(=C)F.CC=N | 57.7
C[C@H]1CS[C@]2(O)CCC1=N2 | C/C=C1/CCC(O)=N1.C=S | -0.3
CC1(N)N=CN(O)N2SN21 | C/C(N)=N\C=N/O.N1=NS1 | -25.1
FC1COC2=C(C2)S1 | C=CF.O=C1CC1=S | 16.0
NCC1=C=CCCN1 | C=CC#CCN.C=N | 16.7
CNC1=NOCOC1 | C=C(N=O)NC.C=O | 35.1
O=C1SC=C(F)CC1Br | C=C(F)C=S.O=C=CBr | 55.1
CCC1=C(F)C(C)CNO1 | C/C=C(\F)C(=O)CC.C=N | -13.1
CC1(F)OCC=C=C1Br | C=CC#CBr.CC(=O)F | -8.2